Loss of hydrogen sulfide: 6 computed examples (gas phase, electronic energies; products apart; closed-shell steps only)

(reaction energy, barrier; kcal/mol)
NC(S)N(CN=O)CC1=CC1 | N=CN(CN=O)CC1=CC1.S | 5 ± 1 | 26 ± 1
CC1(C)SC(CS)=C1S | C=C1SC(C)(C)C1=S.S | 14 ± 1 | 34 ± 1
NCC(O)CN(O)S | NCC(O)CN=O.S | 16 ± 1 | 55 ± 2
CCC1(S)CC=C(F)S1 | CCc1ccc(F)s1.S | 3 ± 1 | 55 ± 1
CC(C)/C=C(/NCP)C(O)S | CC(C)=C/C(=C\O)NCP.S | 17 ± 1 | 65 ± 1
FCCS | C=CF.S | 21 ± 1 | 76 ± 2